Loss of acetylene, calculated reaction energy and barrier (gas phase, electronic energies; products apart; closed-shell steps only; ±0.6 kcal/mol)

(reaction energy, barrier; kcal/mol)
C#CS/C(C)=C\C | C#C.C=CC(C)=S | 20 | 52
C=COC(=O)C(C=O)OC | C#C.COC(C=O)C(=O)O | 27 | 59
C#CC1(N)C=CCCC1 | C#C.N=C1C=CCCC1 | 15 | 65
C=CC/N=C\C(C)=C/C | C#C.C=NC/C(C)=C\C | 41 | 72